Loss of ethane, calculated barrier and reaction energy (gas phase, no zero-point energy; products apart; closed-shell steps only)

(barrier, reaction energy; kcal/mol)
CCOC(O)(CC)CBr | CC.CCOC(=O)CBr | 86.9 ± 0.6 | 1.7 ± 0.6
CCC(=S)C(O)CF | CC.FCC1OC1=S | 94.1 ± 0.6 | 35.8 ± 0.6
C=N[C@H](C)[C@@](O)(CC)CO | C=NC(C)C(=O)CO.CC | 92.0 ± 0.7 | 12.2 ± 0.7
CCC[NH+]1[BH2-]C(C)(C(=O)F)C1 | C=[N+]1[BH2-]C(C)(C(=O)F)C1.CC | 108.7 ± 0.8 | 26.8 ± 0.8
CCB(CC)N(C)C | CC.CCB1CN1C | 80.4 ± 0.6 | 43.0 ± 0.6
C/C=C(\CCC)CCO | C=CC(=C)CCO.CC | 80.5 ± 2.0 | 20.9 ± 0.4
CCC(N)(N)CC | CC.CCC(=N)N | 89.8 ± 0.5 | 8.1 ± 0.5
CCC1(F)CCC=C1C | CC.CC1=C(F)CC=C1 | 82.9 ± 0.6 | 25.8 ± 0.6
CCP1CCOCC1 | C1=CPCCO1.CC | 90.7 ± 2.1 | 20.7 ± 0.6
CCC(N)C(C)=S | CC.CC(=S)C=N | 104.5 ± 0.5 | 17.8 ± 0.5